Addition, calculated reaction energy (gas phase, electronic energies; relative to separate molecules; closed-shell steps only; machine-learned potential)

(reaction energy; kJ/mol)
- N=CC1(O)CC1.O=C1NN2CN12 → NC(OC1=NN2CN12)C1(O)CC1: 11 ± 4
- C=C=CC1CN1.O/C(Cl)=C1/CS1 → C/C(=C\[C@@H]1CN1)[C@@]1(C(=O)Cl)CS1: -272 ± 4
- ClC1CN[SiH2]1.O=NC1=CC1 → O/N=C1/C[C@@H]1[Si@H]1NC[C@@H]1Cl: -295 ± 3
- C/C=N\CBr.CO/C(Cl)=C\N → CO[C@@](Cl)(C=N)[C@@H](C)NCBr: -106 ± 3
- F/C(Br)=C\C=S.N[SiH2]CF → N[Si@@H](CF)[C@](F)(Br)/C=C\S: -117 ± 3
- CC(Cl)SC#N.OC1=CN(P)O1 → C[C@@H](Cl)S/C=N/[C@H]1C(=O)ON1P: -164 ± 4
- C1=NCNNC1.C=C1NC1CO → OC[C@@H]1N[C@H]1C[C@H]1CNNC=N1: -182 ± 4
- C=C(CC)N=S.CS/C(C)=C\O → CC/C(CC/C(=C/O)SC)=N/S: -154 ± 9
- C#CC(=C)SN.C=C1NN2CC12 → C=C(/[C-]=C\[NH+]1C(=C)C2CN21)SN: 122 ± 4
- CC(Cl)=C1CC1.CNB(C)C=O → CNB(C)[C@@H](O)[C@](C)(Cl)C1=CC1: -8 ± 4
- CC1(Br)C=C1F.O=C1CSC1O → C[C@@]1(Br)C[C@]1(F)OC1=CS[C@@H]1O: -111 ± 4
- CC(C)=C(Cl)Br.COP/N=C\S → COPN(C=S)C(Cl)(Br)C(C)C: -91 ± 4
- C#CC(S)C=N.Cc1cn[nH]c1S → C=C1C=NN[C@@]1(S)C(=C)[C@H](S)C=N: -48 ± 4
- C/C=C(\Cl)N=O.ClC1OCO1 → CC/C(Cl)=N\O[C@H]1O[C@@H](Cl)O1: -168 ± 3
- BC(C)/N=C\F.Clc1coc(Cl)n1 → B[C@@H](C)/N=C(\F)[C@]1(Cl)N=C(Cl)CO1: -48 ± 4
- CC(S)P(C)C.CP1CCC1=N → C[C@@H](SN[C@H]1CCP1C)P(C)C: -29 ± 4